Easiest reactions found, calculated (gas phase, electronic energies; closed-shell steps only)

reaction, reaction energy, barrier (kcal/mol)
CC[C@]1(C)C[C@@H]2CN2N1>>CC[C@]1(C)C[C@@H]2[CH-]N2[NH2+]1  58.7 ± 0.6  61.5 ± 0.6
CC[C@]1(C)C[C@@H]2CN2N1>>CC[C@]1(C)C[C@H](C)N=N1  -25.8 ± 0.6  64.6 ± 0.7
CC[C@]1(C)C[C@@H]2CN2N1>>C=C(CC)CC1CN1N  14.7 ± 0.6  70.7 ± 0.6
CC[C@]1(C)C[C@@H]2CN2N1>>CCC1(C)CCC=NN1  -25.3 ± 0.6  85.8 ± 2.1